Calculated reactions, lowest barriers found (gas phase, electronic energies; products apart; machine-learned potential, ±0.5 kcal/mol)

Start: C/C=C(\C)P(N)[SiH3]
  C/C(=P/N)C(C)[SiH3]   reaction energy +1 kcal/mol; activation energy 40 kcal/mol  ([1,3] shift of a group)
  CCC1(C)[SiH2]P1N   reaction energy +3 kcal/mol; activation energy 47 kcal/mol
  C/C=C(\C)P([NH3+])[SiH2-]   reaction energy +39 kcal/mol; activation energy 51 kcal/mol  ([1,3] hydrogen shift)
  C=C/C(C)=P\[SiH3].N   reaction energy +25 kcal/mol; activation energy 67 kcal/mol  (loss of ammonia)
  C/C=C(\C)P1N[SiH2]1.[H][H]   reaction energy +26 kcal/mol; activation energy 72 kcal/mol  (loss of hydrogen)

Start: C=COC(O)C=N
  CC=O.N=CC=O   reaction energy +4 kcal/mol; activation energy 35 kcal/mol  (loss of acetaldehyde)
  O=CCN/C=C\O   reaction energy -3 kcal/mol; activation energy 36 kcal/mol  ([3,3] sigmatropic shift)
  O=CCN/C=C/O   reaction energy 0 kcal/mol; activation energy 41 kcal/mol  ([3,3] sigmatropic shift)
  C=COC=O.[CH]N   reaction energy +46 kcal/mol; activation energy 47 kcal/mol
  C=CO.N=CC=O   reaction energy +13 kcal/mol; activation energy 50 kcal/mol
  C=CO/C(O)=C\N   reaction energy +5 kcal/mol; activation energy 75 kcal/mol  ([1,3] hydrogen shift)
  C=COC=O.[C-]#[NH+].[H][H]   reaction energy +42 kcal/mol; activation energy 84 kcal/mol